Lowest calculated barriers found (electronic energies, gas phase; products apart; closed-shell steps only)

reaction, reaction energy, barrier (kJ/mol)
C=CC1C/C1=N/ON>>C=CC1C/C1=N/[NH2+][O-]  16 ± 2  91 ± 9
CCC[C@@H]1CN[C@H]1O>>CCCC(C=O)CN  -47 ± 2  169 ± 2
CCC[C@@H]1CN[C@H]1O>>CCCC1C=NC1.O  70 ± 2  250 ± 2
CCC[C@@H]1CN[C@H]1O>>CCCC1=CNC1.O  99 ± 2  275 ± 2
CCC[C@@H]1CN[C@H]1O>>CCCCCNC=O  -107 ± 2  329 ± 2
C=C=C(C(C)=N)C(C)O>>CC#CC(C)O.CC#N  47 ± 3  213 ± 3
C=C=C(C(C)=N)C(C)O>>C=CC(C(C)=N)C(C)=O  -72 ± 3  256 ± 3
C=C=C(C(C)=N)C(C)O>>C.C=C=C(C=O)C(C)=N  56 ± 3  402 ± 3
C=C=C(C(C)=N)C(C)O>>C=C=CC(C)O.CC#N  55 ± 3  407 ± 3
C=C=C(C(C)=N)C(C)O>>CC1=NCC=C1C(C)O  -107 ± 3  430 ± 3
N=C1ONCS1>>C=[NH+][O-].N=C=S  92 ± 2  148 ± 2
N=C1ONCS1>>C1NS1.N=C=O  -40 ± 2  189 ± 9
N=C1ONCS1>>C=N.O=C1NS1  59 ± 2  194 ± 9
C/C=C(\Cl)OC1CC1>>C1=CC1.CCC(=O)Cl  88 ± 2  223 ± 2
C/C=C(\Cl)OC1CC1>>C=CCO/C(Cl)=C/C  -24 ± 2  306 ± 2
C[O+]([BH2-]O)CCF>>CCF.COBO  -191 ± 2  266 ± 2